Easiest reactions found, calculated (gas phase, electronic energies; products apart)

Reactant: CC(C)C1=C(S)CSC1
Product: CC(C)C1CSCC1=S
Barrier: 47 ± 1 kcal/mol
Reaction energy: +1 ± 1 kcal/mol

Reactant: CC(C)C1=C(S)CSC1
Product: C.C/C=C1\CSCC1=S
Barrier: 64 ± 1 kcal/mol
Reaction energy: +17 ± 1 kcal/mol

Reactant: CC(C)C1=C(S)CSC1
Product: C=C(C(C)C)C(S)C=S
Barrier: 69 ± 1 kcal/mol
Reaction energy: +23 ± 1 kcal/mol

Reactant: CC(C)C1=C(S)CSC1
Product: C=C(S)C(C=S)C(C)C
Barrier: 71 ± 1 kcal/mol
Reaction energy: +21 ± 1 kcal/mol

Reactant: CC(C)C1=C(S)CSC1
Product: CSCC(=C=S)C(C)C
Barrier: 74 ± 1 kcal/mol
Reaction energy: +21 ± 1 kcal/mol

Reactant: CC(C)C1=C(S)CSC1
Product: CC(C)[C@H]1[C@H]2SC[C@@]12S
Barrier: 75 ± 2 kcal/mol
Reaction energy: +27 ± 1 kcal/mol

Reactant: CC(C)C1=C(S)CSC1
Product: CC(C)[C@]12CS[C@H]1[C@H]2S
Barrier: 82 ± 2 kcal/mol
Reaction energy: +28 ± 1 kcal/mol